Computed reactions, easiest found (gas phase, electronic energies; relative to separate molecules; from a machine-learned potential, ±0.03 eV)

reaction, barrier, reaction energy (eV)
Br.C1=C(Cc2ccccc2)C1 -> BrC1(Cc2ccccc2)CC1 | 0.96 | -1.93
Br.C1=C(Cc2ccccc2)C1 -> BrC1C=CC=C(CC2=CC2)C1 | 1.78 | 0.47